Computed reactions, easiest found (electronic energies, gas phase; relative to separate molecules; machine-learned potential, ±1 kcal/mol)

CC1(N)C=CO1.ClN(Br)SC1=COO1

| product | reaction energy (kcal/mol) | barrier (kcal/mol) | kind |
|---|---|---|---|
| C[C@@]1(N[C@@H]2OO[C@H]2SN(Cl)Br)C=CO1 | -24.2 | 39.8 | addition |